Calculated reactions (gas phase, no zero-point energy; ±2 kJ/mol)

reaction, barrier (kJ/mol)
C/[N+]([O-])=C/[Si](C)(C)C -> [CH]N(C)O[Si](C)(C)C | 82
C/[N+]([O-])=C/[Si](C)(C)C -> [CH2-]/[N+](O)=C/[Si](C)(C)C | 234
C/[N+]([O-])=C/[Si](C)(C)C -> CO/N=C\[Si](C)(C)C | 311